Calculated reaction energies (electronic energies, gas phase; reactants and products apart; closed-shell steps only)

reactant: OC1=NSCSC1(O)P
product: O=C1NSCSC1(O)P
reaction energy: -10.2 ± 0.6 kcal/mol

reactant: OC1=NSCSC1(O)P
product: O=C(P)/C(O)=N\SCS
reaction energy: +4.6 ± 0.7 kcal/mol

reactant: OC1=NSCSC1(O)P
product: O.OC1=NSCSC1=P
reaction energy: +3.0 ± 0.6 kcal/mol

reactant: OC1=NSCSC1(O)P
product: O[C@@]12NSCS[C@]1(O)P2
reaction energy: +11.3 ± 0.7 kcal/mol

reactant: OC1=NSCSC1(O)P
product: N=C(O)C(O)(P)SC=S
reaction energy: +1.6 ± 0.7 kcal/mol

reactant: OC1=NSCSC1(O)P
product: O=C(P)SCSN[C]O
reaction energy: +27.1 ± 0.6 kcal/mol


reactant: C1CONC2(C1)CN2
product: NCC1=NOCCC1
reaction energy: -21.0 ± 0.6 kcal/mol

reactant: C1CONC2(C1)CN2
product: [CH2-]/[NH+]=C1\CCCON1
reaction energy: +27.5 ± 0.6 kcal/mol

reactant: C1CONC2(C1)CN2
product: [CH2-]/[NH+]=C1/CCCON1
reaction energy: +24.4 ± 0.6 kcal/mol

reactant: C1CONC2(C1)CN2
product: C/N=C1/CCCON1
reaction energy: -13.9 ± 0.6 kcal/mol

reactant: C1CONC2(C1)CN2
product: NOCCCC1=NC1
reaction energy: +22.0 ± 0.6 kcal/mol

reactant: C1CONC2(C1)CN2
product: NCC1=CCCON1
reaction energy: -10.1 ± 0.6 kcal/mol

reactant: C1CONC2(C1)CN2
product: C=CCC1(NO)CN1
reaction energy: +12.9 ± 0.6 kcal/mol


reactant: CNC(N)(N)N.N=C1NNC1O
product: CNC(N)(N)N.N=C(C=O)NN
reaction energy: -16.1 ± 0.8 kcal/mol


reactant: B1C[C@@H]2NC[C@H]12.Cl/N=[B-]1/C=[O+]C1
product: Cl/N=[B-]1\C[O+]2B[C@H]3CN[C@H]3C[C@H]12
reaction energy: -68.8 ± 0.8 kcal/mol


reactant: CCC(O)C1=CC=C=N1
product: CCC([O-])C1=[N+]=C=CC1
reaction energy: +29.1 ± 2.1 kcal/mol

reactant: CCC(O)C1=CC=C=N1
product: CC[C@@H]1O[C@@]12C=CC=N2
reaction energy: -52.0 ± 2.1 kcal/mol

reactant: CCC(O)C1=CC=C=N1
product: O[C@@H]1CC[C@@]12C=CC=N2
reaction energy: -61.3 ± 2.1 kcal/mol


reactant: CCSC/C(N)=C/O
product: C=C(N)CO.CC=S
reaction energy: +24.4 ± 0.6 kcal/mol

reactant: CCSC/C(N)=C/O
product: C=C(N)C=O.CCS
reaction energy: +10.9 ± 0.6 kcal/mol

reactant: CCSC/C(N)=C/O
product: CCSCC(=N)C=O.[H][H]
reaction energy: +26.0 ± 0.6 kcal/mol

reactant: CCSC/C(N)=C/O
product: C=C.N/C(=C\O)CS
reaction energy: +25.6 ± 0.6 kcal/mol